[R]CC(=O)F with formic acid (addition): computed barriers for 7 substituents R (gas phase, electronic energies; relative to separate molecules; lowest routes found; machine-learned potential, ±0.6 kcal/mol)

R = methoxymethyl: COCCC(=O)F.O=CO → COC/C=C(/F)OC(O)O

barrier, kcal/mol
O=C(F)CCF.O=CO → OC(O)O/C(F)=C\CF: 42.1
O=C(F)CCl.O=CO → OC(O)O/C(F)=C\Cl: 42.9
O=C(F)CC1CCC1.O=CO → OC(O)O/C(F)=C\C1CCC1: 44.6
CCC(=O)F.O=CO → C/C=C(/F)OC(O)O: 45.6
CCCC(=O)F.O=CO → CC/C=C(/F)OC(O)O: 45.6
CC(=O)F.O=CO → C=C(F)OC(O)O: 45.9
COCCC(=O)F.O=CO → COC/C=C(/F)OC(O)O: 46.2